Computed reactions, easiest found (gas phase, no zero-point energy; reactants and products apart; from a machine-learned potential, ±0.8 kcal/mol)

product, barrier, reaction energy (kcal/mol)

Start: BO.C#CCN=C=N
C#CC/N=C/NBO	14.3	-60.2  (addition)
N=C=NC/C=C/BO	16.0	-50.7  (addition)
C#CCN=C=NBO.[H][H]	31.4	-19.5
C=C1CN=C1NBO	35.4	-67.4

* * *

Start: BO.N=C=NCc1ccco1
N=C=NCC1=CC(BO)CO1	28.4	-15.0  (addition)
N=C=NCC1(BO)C=CCO1	33.2	-12.1  (addition)
BOC(=N)NCc1ccco1	36.0	-19.8  (addition)
N=C=NC[C@H]1C=C[C@H](BO)O1	36.3	-14.7  (addition)
BOC1(CN=C=N)C=CCO1	48.7	0.6  (addition)
BOC1C=C(CN=C=N)OC1	53.6	2.9  (addition)